Calculated reactions, lowest barriers found (gas phase, electronic energies; relative to separate molecules; products apart, ions in contact)

Reactions of CN(CS)CS/C=C(\N)O

| product | barrier (kcal/mol) | reaction energy (kcal/mol) |
|---|---|---|
| CN(CS)CSCC(N)=O | 19 ± 1 | -21 ± 1 |
| C[NH+](C[S-])CS/C=C(\N)O | 31 ± 1 | +14 ± 1 |
| CN(CS)CS/C=C(\[NH3+])[O-] | 43 ± 1 | +16 ± 1 |
| CN(C)CS.N=C(O)C=S | 52 ± 1 | +16 ± 1 |

---

Reactions of C/C=N/C=N/C.CN1OC1(C)Cl

| product | barrier (kcal/mol) | reaction energy (kcal/mol) |
|---|---|---|
| CN/C=N\[C@@H](C)C[C@@]1(Cl)ON1C | 38 ± 1 | -20 ± 1 |
| CC/N=C\N(C)CC1(Cl)ON1C | 64 ± 1 | -8 ± 1 |

---

Reactions of CC(C=C=C(BO)N=O)NN

| product | barrier (kcal/mol) | reaction energy (kcal/mol) |
|---|---|---|
| CC1C=C(/C(BO)=N\O)N1N | 21 ± 1 | -21 ± 1 |
| CC(/C=C/C(BO)=N\[O-])N=[NH2+] | 43 ± 2 | +5 ± 2 |
| CC1(NN)C=C1/C(BO)=N\O | 44 ± 1 | +4 ± 1 |
| CC(/C=C/C1=NOB1O)NN | 56 ± 1 | -48 ± 1 |
| CC(=N)C=C=C(BO)N=O.N | 73 ± 1 | -16 ± 1 |

---

Reactions of Br[C@@H]1[C@H]2CN[C@@H]12.O=c1oooc1=O

| product | barrier (kcal/mol) | reaction energy (kcal/mol) |
|---|---|---|
| O=C([O-])C(=O)OO[C@@H]1C[NH+]=C[C@@H]1Br | 22 ± 1 | -71 ± 1 |
| Br[C@@H]1[C@H]2C=[NH+][C@@H]12.O=C([O-])C(=O)OO | 27 ± 2 | +21 ± 2 |
| O=C([O-])C(=O)OO[C@@H](Br)[C@@H]1C=[NH+]C1 | 28 ± 1 | -55 ± 1 |

---

Reactions of NSC[CH-]C(F)F

| product | barrier (kcal/mol) | reaction energy (kcal/mol) |
|---|---|---|
| NSC/C=C\F.[F-] | 2 ± 1 | -11 ± 1 |
| C=CC(F)F.N[S-] | 3 ± 1 | -8 ± 1 |
| NS[CH-]CC(F)F | 54 ± 1 | -8 ± 1 |

---

Reactions of C/C=C(/O)C(C=O)SC

| product | barrier (kcal/mol) | reaction energy (kcal/mol) |
|---|---|---|
| C=S.CC/C(O)=C/C=O | 43 ± 1 | +12 ± 1 |
| CS[C@@H]1C(=O)[C@H](C)[C@H]1O | 44 ± 1 | +1 ± 1 |
| C/C=C1/O[C@@H](O)[C@H]1SC | 57 ± 1 | +9 ± 1 |
| CCC(=O)C(C=O)SC | 62 ± 1 | -9 ± 1 |
| CSC1=CO[C@@H](C)[C@@H]1O | 65 ± 1 | -2 ± 1 |
| C/C=C(O)\C(=C/O)SC | 70 ± 1 | +2 ± 1 |